Easiest reactions found, calculated (gas phase, electronic energies; products apart; closed-shell steps only; machine-learned potential)

From CC1=C=CSCC1C

| product | barrier (kJ/mol) | reaction energy (kJ/mol) |
|---|---|---|
| C=CC.CC#CC=S | 179 ± 2 | 97 ± 2 |
| C#C[C@H](C)[C@H](C)C=S | 212 ± 2 | 11 ± 2 |
| C#C/C(C)=C(/C)CS | 242 ± 2 | -9 ± 2 |

---

From CCC(=O)S/C=C\O

| product | barrier (kJ/mol) | reaction energy (kJ/mol) |
|---|---|---|
| CCC(=O)SCC=O | 120 ± 2 | -21 ± 2 |
| CCC(=O)O/C=C\S | 202 ± 2 | -4 ± 2 |
| CCC=O.O=CC=S | 253 ± 3 | 132 ± 2 |
| CC=C=O.O/C=C\S | 281 ± 2 | 146 ± 2 |
| CC=C=O.OCC=S | 304 ± 2 | 164 ± 2 |

---

From COC[SiH2]CO

| product | barrier (kJ/mol) | reaction energy (kJ/mol) |
|---|---|---|
| CO[SiH](C)CO | 264 ± 2 | -192 ± 2 |
| COC[SiH]1CO1.[H][H] | 268 ± 2 | 97 ± 2 |
| COC[SiH](C)O | 273 ± 2 | -212 ± 2 |
| COCC[SiH2]O | 282 ± 9 | -190 ± 2 |
| CO[SiH2]CCO | 282 ± 2 | -165 ± 2 |
| C=[SiH]COC.O | 292 ± 2 | 114 ± 2 |
| OC[SiH]1COC1.[H][H] | 361 ± 2 | 145 ± 2 |
| COC[SiH2]C=O.[H][H] | 407 ± 2 | 132 ± 2 |

---

From Cc1ccc(C[SiH3])cc1

| product | barrier (kJ/mol) | reaction energy (kJ/mol) |
|---|---|---|
| C[C@@H]1C=C[C@@]2(C=C1)C[SiH2]2 | 274 ± 3 | 187 ± 3 |
| C=C1C=CC(C)([SiH3])C=C1 | 352 ± 3 | 121 ± 3 |
| [SiH3]CC1=C[C@H]2C[C@H]2C=C1 | 366 ± 9 | 158 ± 3 |

---

From CS(=O)[SiH2]CC(F)F

| product | barrier (kJ/mol) | reaction energy (kJ/mol) |
|---|---|---|
| C[S+](O)[SiH-]CC(F)F | 152 ± 2 | 86 ± 2 |
| [CH2-][S+](O)[SiH2]CC(F)F | 198 ± 2 | 92 ± 2 |
| CS(=O)[SiH2]/C=C\F.F | 272 ± 2 | 87 ± 2 |
| CS(=O)[SiH2]/C=C/F.F | 278 ± 2 | 84 ± 2 |

---

From COC1(F)CN1

| product | barrier (kJ/mol) | reaction energy (kJ/mol) |
|---|---|---|
| COC1=NC1.F | 199 ± 2 | 81 ± 2 |
| CO.FC1=NC1 | 286 ± 2 | 142 ± 2 |
| CNCC(=O)F | 306 ± 2 | -148 ± 2 |
| CF.O=C1CN1 | 343 ± 2 | 66 ± 2 |